Loss of acetone: 6 computed examples (gas phase, electronic energies; products apart; closed-shell steps only; machine-learned potential, ±0.6 kcal/mol)

barrier, reaction energy in kcal/mol
C=C(C)OC(CS)OC → CC(C)=O.CO/C=C/S: 44.0, +8.6
C=C(C)OC(=C)C1(O)CC1 → C#CC1(O)CC1.CC(C)=O: 59.2, +20.1
C/C=C(/CN)OC(C)C → C/C=C/CN.CC(C)=O: 96.7, +4.0
CC(C)(O)C(C)(O)C#CN → CC(C)=O.CC(O)=C=CN: 48.7, +7.3
CCCC(S)(CO)CC(C)=O → CC(C)=O.CCCC(=S)CO: 75.3, +16.9
COC(=S)N1OC1(C)C → CC(C)=O.COC1=NS1: 22.2, +1.4